Calculated barriers (gas phase, electronic energies; relative to separate molecules; closed-shell steps only; machine-learned potential)

reaction, barrier (kcal/mol)
C=NCC(=C)O.COC(O)CBr>>C=NC[C@](C)(O)O[C@H](CBr)OC  33.0 ± 0.8
C=NCC(=C)O.COC(O)CBr>>C=N[C@H](C(=C)O)[C@@H](CBr)OC.O  65.4 ± 1.0
C=NCC(=C)O.COC(O)CBr>>C=NC[C@H](O)CO[C@H](CBr)OC  66.2 ± 0.8
C=NCC(=C)O.COC(O)CBr>>C=NC[C@H](O)C[C@H](Br)[C@H](O)OC  89.6 ± 0.9
NC1(N)CC1(F)S>>C=C(S)C(N)(N)F  24.9 ± 0.5
NC1(N)CC1(F)S>>C=C(F)C(=N)N.S  32.5 ± 0.5
NC1(N)CC1(F)S>>F.NC1(N)CC1=S  53.2 ± 0.5
NC1(N)CC1(F)S>>CC(N)(N)C(F)=S  59.1 ± 0.6
NC1(N)CC1(F)S>>N.N=C1CC1(F)S  61.1 ± 0.5
CB1CC1C(C)=N>>CB1CC=C(C)N1  3.7 ± 0.5
CB1CC1C(C)=N>>CB/C=C/C(C)=N  38.4 ± 0.5
CB1CC1C(C)=N>>CB1CC(=N)C1C  38.5 ± 0.5
CB1CC1C(C)=N>>C=CB(C)C(C)=N  39.2 ± 0.5
CB1CC1C(C)=N>>C=BC/C=C(/C)N  45.8 ± 0.5
CB1CC1C(C)=N>>C/B=C/C.CC#N  58.4 ± 0.5
C[C@H]1C[C@@H](C)O[C@H]1C>>C=C[C@@H](C)C[C@@H](C)O  66.8 ± 0.3
C[C@H]1C[C@@H](C)O[C@H]1C>>CCCC(C)C(C)=O  88.3 ± 2.0
O=C1CCNC(=O)O1>>O=C1CCN=C(O)O1  48.9 ± 0.6
O=C1CCNC(=O)O1>>O=C=NCCC(=O)O  60.0 ± 0.6
O=C1CCNC(=O)O1>>O=C=CCNC(=O)O  68.5 ± 0.6
O=C1CCNC(=O)O1>>O=C1NCC=C(O)O1  72.3 ± 0.6
O=C1CCNC(=O)O1>>C=CC(=O)OC(=N)O  90.3 ± 0.6
O=C1CCNC(=O)O1>>O=C1NCCO1.[C-]#[O+]  94.2 ± 0.6
O=C1CCNC(=O)O1>>C=NC(=O)OC(C)=O  114.9 ± 0.6
C1CC2=C(O1)OO2.CCC#CN>>CCC(=C=N)[C@]12OCC[C@H]1OO2  3.2 ± 0.8
CO/C([O-])=N\CC1CCC1>>C=C.C=CC/N=C(/[O-])OC  68.5 ± 2.2
C#CC(O)(F)NC>>C#CC(=O)NC.F  22.7 ± 0.5
C#CC(O)(F)NC>>C#CC(=O)F.CN  35.6 ± 0.5
C#CC(O)(F)NC>>C#C/C(O)=N/C.F  36.9 ± 0.5
C#CC(O)(F)NC>>C=C=C(O)F.C=N  48.4 ± 0.5
C#CC(O)(F)NC>>C#C.CNC(=O)F  55.2 ± 0.5
CN1N(C)C1(C)Cl>>C/N=C(/C)N(C)Cl  41.8 ± 2.1
CN1N(C)C1(C)Cl>>C/N=[N+](/C)[C-](C)Cl  42.4 ± 0.5
CN1N(C)C1(C)Cl>>C=NC(C)(Cl)NC  45.5 ± 2.1
CN1N(C)C1(C)Cl>>C=C1N(C)N1C.Cl  47.0 ± 0.5
CN1N(C)C1(C)Cl>>C=C(Cl)N(C)NC  70.3 ± 0.5
C=C=NOCC(O)CO>>C=C=NOCC(=C)O.O  75.2 ± 0.6
C=C=NOCC(O)CO>>C=C=NOC/C=C\O.O  76.9 ± 0.6
C=C=NOCC(O)CO>>C=C=NOCCO.C=O  98.2 ± 0.6
CC(N)(P)CS.COCSCN>>C[PH2](OCSCN)C(C)(N)CS  75.2 ± 0.8
CC(=C=O)N=C=O>>CC1=NC(=O)C1=O  38.4 ± 0.5
CC(=C=O)N=C=O>>CC12C(=O)N1C2=O  41.5 ± 0.5
CC(=C=O)N=C=O>>C=C(C=O)N=C=O  66.6 ± 0.5